Isomers by computed energy, kcal/mol (gas phase, no zero-point energy; best shapes found; ±0.6 kcal/mol)

C=CC(=O)N(O)C=O  0
O=C1[C@H]2C[C@H](O2)N1O  30
[O-][C@@]12O[C@@H]1CC=[N+]2O  37
O=C1C2CC(O2)[NH+]1[O-]  54

CO[C@H]1C[C@H](C)[C@H](C)O1  0
C=C([C@H](C)O)[C@H](C)OC  16
CO[C@H]1C[C@]1(C)[C@H](C)O  24

CC(=O)C(O)C(=N)[O-]  0
C/C(O)=C(\[O-])C(N)=O  4
C=C([O-])C(O)C(N)=O  4
CC(=O)C([O-])C(N)=O  8
C[C@]1([O-])O[C@H]1C(N)=O  16
CC(=O)C([O-])C(=N)O  22

CC1=N[SiH2]1  0
[C-]#[N+]C[SiH3]  5
N=C1C[SiH2]1  20
[SiH3]C1=NC1  21
CN=C=[SiH2]  22